Lowest calculated barriers found (gas phase, electronic energies; reactants and products apart; from a machine-learned potential, ±0.8 kcal/mol)

From N[C@H]1C[C@H]1Br.O=C(F)C1NO1

| product | barrier (kcal/mol) | reaction energy (kcal/mol) |
|---|---|---|
| O[C@@](F)(N[C@H]1C[C@H]1Br)[C@H]1NO1 | 26.3 | -11.7 |
| C1NO1.O=C(F)N[C@H]1C[C@H]1Br | 68.9 | -11.7 |